Loss of ethane: 5 computed examples (electronic energies, gas phase; products apart; closed-shell steps only; machine-learned potential, ±3 kJ/mol)

barrier, reaction energy in kJ/mol
C=C(C)CC(S)CC → C=C(C)CC=S.CC: 331, 96
CCC1(CC)NC=C1F → CC.CCC1=NC=C1F: 376, 194
CCC[C@H](C)[C@H](CC)NN → CC.CCCC(C)/C=N\N: 438, 42
C=CC(O)(CC)CS[SiH2]C → C=CC(=O)CS[SiH2]C.CC: 379, 45
CCC1(S)OCCCO1 → CC.S=C1OCCCO1: 350, 59